Calculated barriers (gas phase, no zero-point energy; relative to separate molecules)

CN([CH:2](C)[O:1]C)[SH:3] → C/[N+](=[CH:2]\C)[S-:3].C[OH:1] (loss of methanol): broken O1–C2, S3–H4; formed O1–H4; barrier 128 ± 2 kJ/mol

C[O:1][CH:2](C)[N:3](C)[SH:4] → C/[CH:2]=[N:3]/C.C[O:1][SH:4] (fragmentation): broken O1–C2, N3–S4; formed O1–S4; barrier 287 ± 2 kJ/mol

CC(N(C)[SH:3])[O:2][CH3:1] → CC(N(C)[S:3][CH3:1])[OH:2] (rearrangement): broken C1–O2, S3–H4; formed C1–S3, O2–H4; barrier 320 ± 2 kJ/mol

C/[C:1](S)=N\C#[N:2].O=CC1[CH:3]=[C:4]1S → C[C@@:1]1(S)N=C=[N:2][C@@:4]2(S)[C@H](C=O)[C@@H:3]12 ([4+2] cycloaddition): formed C1–C3, N2–C4; barrier 114 ± 4 kJ/mol

C/[C:1](S)=N\C#[N:2].O=CC1[CH:3]=[C:4]1S → C[C@@:1]1(S)N=C=[N:2][C@@H:3]2[C@@H](C=O)[C@:4]12S ([4+2] cycloaddition): formed C1–C4, N2–C3; barrier 117 ± 4 kJ/mol

C=CC[N:1](S)[C:2](C)(P)[OH:3] → C=CC[NH:1]S.C[C:2](P)=[O:3] (fragmentation): broken N1–C2, O3–H4; formed N1–H4; barrier 179 ± 3 kJ/mol

C=CCN(S)[C:1](C)([OH:2])[PH2:3] → C=CCN(S)[C:1](C)=[O:2].[PH3:3] (fragmentation): broken C1–P3, O2–H4; formed P3–H4; barrier 184 ± 3 kJ/mol

C=CC[N:1](S)[C:2](C)(O)[PH2:3] → C=CC[NH:1]S.C[C:2](O)=[PH:3] (fragmentation): broken N1–C2, P3–H4; formed N1–H4; barrier 201 ± 3 kJ/mol

C=CCN(S)[C:1](C)([OH:2])[PH2:3] → C=CCN(S)[C:1](C)=[PH:3].[OH2:2] (loss of water): broken C1–O2, P3–H4; formed O2–H4; barrier 224 ± 3 kJ/mol

CC(P)(N(S)C[CH:2]=[CH2:1])[OH:3] → C[C@@]1(P)N(S)C[C@@H:2]([CH3:1])[O:3]1 (rearrangement): broken O3–H4; formed C1–H4, C2–O3; barrier 242 ± 3 kJ/mol

C=CCN(S)[C:1](P)([CH3:2])[OH:3] → C=CCN(S)[C:1](P)=[O:3].[CH4:2] (loss of methane): broken C1–C2, O3–H4; formed C2–H4; barrier 338 ± 3 kJ/mol

C1=[N:3][CH:2]([NH2:1])SCO[CH:4]=1 → C(#[N:3])[CH2:4]OCS[CH:2]=[NH:1] (rearrangement): broken N1–H5, C2–N3; formed C4–H5; barrier 100 ± 3 kJ/mol

CC(C)C(C)[C:1](C(=O)[NH2:3])=[O:2] → CC(C)[C@@H](C)[C@:1]1([OH:2])C(=O)[NH:3]1 (rearrangement): broken N3–H4; formed C1–N3, O2–H4; barrier 225 ± 3 kJ/mol

CC(C)C(C)[C:1](=O)[C:2](=O)[NH2:3] → CC(C)C(C)[C:1](=O)[NH2:3].[O+]#[C-:2] (loss of carbon monoxide): broken C1–C2, C2–N3; formed C1–N3; barrier 288 ± 3 kJ/mol

NC([CH2:2][NH2:1])=[C:3]=O → NC(=[CH2:2])[C:3](=O)[NH2:1] ([1,3] shift of a group): broken N1–C2; formed N1–C3; barrier 149 ± 2 kJ/mol

NC([CH2:1]N)=[C:2]=O → N/C(=[CH:1]\N)[CH:2]=O ([1,3] hydrogen shift): broken C1–H3; formed C2–H3; barrier 186 ± 2 kJ/mol

N[C:3](=C=[O:4])[CH2:2][NH2:1] → N[C:3]#C[OH:4].[NH:1]=[CH2:2] (fragmentation): broken N1–H5, C2–C3; formed O4–H5; barrier 222 ± 2 kJ/mol

N[C:2](C[NH2:1])=[C:3]=O → N[CH:2]1C[NH:1][C:3]1=O (rearrangement): broken N1–H4; formed N1–C3, C2–H4; barrier 256 ± 2 kJ/mol

NC(C[NH2:1])=[C:2]=[O:3] → NC1=[C:2]([OH:3])[NH:1]C1 (rearrangement): broken N1–H4; formed N1–C2, O3–H4; barrier 259 ± 2 kJ/mol

N[CH2:1][C:2](=C=O)[NH2:3] → N[CH:1]=[C:2]=C=O.[NH3:3] (loss of ammonia): broken C1–H4, C2–N3; formed N3–H4; barrier 300 ± 2 kJ/mol

C/C([SH:1])=[C:2](\Cl)CN → CC(=[S:1])[CH:2](Cl)CN ([1,3] hydrogen shift): broken S1–H3; formed C2–H3; barrier 228 ± 2 kJ/mol

C/[C:1]([SH:2])=[C:3](/CN)[Cl:4] → C/[C:1](=[C:3](/CN)[SH:2])[Cl:4] (rearrangement): broken C1–S2, C3–Cl4; formed C1–Cl4, S2–C3; barrier 260 ± 2 kJ/mol

C/C(S)=[C:1](\[Cl:2])[CH2:3][NH2:4] → C/C(S)=[CH:1]/[CH:3]=[NH:4].[ClH:2] (loss of hydrogen chloride): broken C1–Cl2, C3–H5, N4–H6; formed C1–H5, Cl2–H6; barrier 282 ± 2 kJ/mol

C/C(S)=[C:1](\[Cl:2])[CH2:3]N → CC(S)=[C:1]=[CH:3]N.[ClH:2] (loss of hydrogen chloride): broken C1–Cl2, C3–H4; formed Cl2–H4; barrier 290 ± 2 kJ/mol

C/[C:1](S)=C(\Cl)[CH2:2][NH2:3] → C[C:1](S)(C(Cl)=[CH2:2])[NH2:3] ([1,3] shift of a group): broken C2–N3; formed C1–N3; barrier 307 ± 9 kJ/mol

C/[C:1](S)=[C:2](\Cl)C[NH2:3] → C[C@H:1](S)[C@@:2]1(Cl)C[NH:3]1 (rearrangement): broken N3–H4; formed C1–H4, C2–N3; barrier 344 ± 2 kJ/mol

CCC(Br)N[PH2:3].S=[C:1]=NC=[S:2] → CCC(Br)N[PH:3][S:2]/C=N\[CH:1]=S (addition): broken P3–H4; formed C1–H4, S2–P3; barrier 109 ± 3 kJ/mol

CCC(Br)N[PH2:3].S=[C:1]=NC=[S:2] → CCC(Br)N[PH:3][C:1](=S)/N=C\[SH:2] (addition): broken P3–H4; formed C1–P3, S2–H4; barrier 143 ± 3 kJ/mol

C[CH2:3]C(Br)NP.S=[C:1]=NC=[S:2] → C[C@H:3]([C@H](Br)NP)[C:1](=S)/N=C\[SH:2] (addition): broken C3–H4; formed C1–C3, S2–H4; barrier 228 ± 3 kJ/mol